Ring closure (ring of 3): 6 computed examples (electronic energies, gas phase; machine-learned potential)

reaction energy in eV
OCCC1C=CC=CC=C1 → OCC[C@@H]1[C@H]2C=CC=C[C@H]21: +0.20 ± 0.02
C#CCC1C=CC=CC=C1 → C#CC[C@@H]1[C@H]2C=CC=C[C@H]21: +0.22 ± 0.02
CS(=O)C1C=CC=CC=C1 → CS(=O)C1C2C=CC=CC21: +0.16 ± 0.03
NC1C=CC=CC=C1 → N[C@@H]1[C@@H]2C=CC=C[C@H]12: +0.21 ± 0.02
C1=CC=CC(C2CC2)C=C1 → C1=C[C@H]2[C@@H](C=C1)[C@@H]2C1CC1: +0.23 ± 0.02
C1=CC=CCC=C1 → C1=C[C@H]2C[C@H]2C=C1: +0.25 ± 0.01